Lowest calculated barriers found (gas phase, electronic energies; products apart; closed-shell steps only; machine-learned potential, ±0.03 eV)

reaction, barrier, reaction energy (eV)
CCNC/C(=N\N)C(C)N >> CCNC/C(NN)=C(/C)N  3.07  0.43
CCNC/C(=N\N)C(C)N >> C/C=C(/CNCC)N=N.N  3.29  0.98
CCNC/C(=N\N)C(C)N >> CC=N.CCNC.[C-]#[N+]N  4.95  2.58
C1=NOCON1 >> C=O.N=CN=O  1.37  0.28
C1=NOCON1 >> [C]1NOCON1  2.74  0.96